Calculated start, saddle point and product (gas phase, electronic energies; from a machine-learned potential, ±2 kJ/mol)

CC/C(C)=C(/N)CF → C=C(N)/C(C)=C/C.F (loss of hydrogen fluoride)

20
reactant, positions in Å
C 0.8 1.9 -1.3
C 0.2 1.4 0.1
C 0.4 -0.0 0.3
C 1.8 -0.5 0.5
C -0.6 -1.0 0.3
N -0.4 -2.3 0.6
C -2.1 -0.7 0.2
F -2.6 -1.5 -0.8
H 0.7 3.0 -1.4
H 0.3 1.4 -2.1
H 1.9 1.6 -1.3
H 0.6 2.0 0.9
H -0.9 1.7 0.0
H 2.2 -1.0 -0.3
H 1.8 -1.2 1.4
H 2.4 0.4 0.8
H 0.5 -2.6 0.3
H -1.1 -2.9 0.2
H -2.6 -0.9 1.1
H -2.3 0.4 -0.1

20
transition state, 255 kJ/mol above the reactant
C 1.1 2.0 -1.0
C 0.0 1.2 -0.2
C 0.4 -0.1 0.2
C 1.7 -0.7 -0.1
C -0.6 -1.0 0.8
N -0.3 -2.3 1.0
C -1.9 -0.5 0.9
F -2.2 0.2 -1.2
H 0.6 2.9 -1.3
H 1.5 1.5 -1.8
H 1.9 2.3 -0.3
H -0.5 1.8 0.5
H -0.9 0.8 -0.9
H 1.6 -1.2 -1.1
H 2.0 -1.5 0.6
H 2.5 0.0 -0.2
H 0.0 -2.8 0.2
H -1.1 -2.8 1.4
H -2.7 -1.1 1.0
H -2.1 0.6 1.0

20
product, 10 kJ/mol relative to the reactant
C 1.0 2.2 -0.7
C 0.0 1.2 -0.1
C 0.3 -0.1 0.2
C 1.6 -0.8 -0.1
C -0.8 -0.9 0.8
N -0.9 -2.2 0.3
C -1.4 -0.4 1.9
F -0.8 -0.6 -2.5
H 0.5 2.8 -1.5
H 1.9 1.8 -1.1
H 1.3 2.9 0.0
H -1.0 1.6 0.1
H -0.5 -0.1 -1.8
H 1.5 -1.6 -0.8
H 1.9 -1.3 0.8
H 2.4 -0.1 -0.4
H -1.0 -2.2 -0.7
H -1.7 -2.6 0.7
H -2.2 -1.0 2.4
H -1.1 0.5 2.4

Changing bonds at start, saddle and product (Å; atoms numbered as listed): C2–H13 1.09, 1.21, 2.19; C7–F8 1.40, 2.22, 4.50; F8–H13 3.73, 1.44, 0.93